Lowest calculated barriers found (electronic energies, gas phase)

# O=C=C(Br)C(F)=C=C=S

| product | reaction energy (kcal/mol) | barrier (kcal/mol) |
|---|---|---|
| O=C1C(=C=S)C(F)=C1Br | -5.1 ± 0.6 | 8.0 ± 0.6 |
| O=c1sc#cc(F)c1Br | 9.1 ± 0.6 | 20.4 ± 0.6 |
| O=C(F)C(Br)=C=C=C=S | -10.8 ± 0.6 | 24.1 ± 0.6 |
| O=C=C=C(F)C#CSBr | 14.1 ± 0.6 | 54.0 ± 2.1 |
| O=C=C(Br)C#CC(F)=S | 2.7 ± 0.6 | 64.0 ± 0.6 |